Computed reactions, easiest found (gas phase, no zero-point energy; reactants and products apart; closed-shell steps only; machine-learned potential, ±0.7 kcal/mol)

# C/C=C/C(=N)NO

| product | barrier (kcal/mol) | reaction energy (kcal/mol) | kind |
|---|---|---|---|
| C/C=C/C(N)=[NH+]/[O-] | 13.0 | 0.0 | [1,4] hydrogen shift |
| C=CC.N#CNO | 105.2 | 28.0 | loss of propene |

* * *

# C=CCC[O+](C)[B-](F)(F)F

| product | barrier (kcal/mol) | reaction energy (kcal/mol) | kind |
|---|---|---|---|
| C=CC=C.C[OH+][B-](F)(F)F | 56.2 | 13.9 | loss of butadiene |
| C=CCCF.COB(F)F | 59.9 | 29.1 |  |
| C=CCCOB(F)F.CF | 66.2 | 18.9 | loss of fluoromethane |
| C.C=CC/C=[O+]\[B-](F)(F)F | 88.4 | 3.2 | loss of methane |
| C=CCCOCB(F)F.F | 89.2 | 47.8 | loss of hydrogen fluoride |
| CC1CC[O+]([B-](F)(F)F)C1 | 92.3 | -22.9 |  |

* * *

# N#CN/C=C/O.N/N=C1/[C@@H]2O[C@H]12

| product | barrier (kcal/mol) | reaction energy (kcal/mol) | kind |
|---|---|---|---|
| NN[C@]1(N=C=N/C=C/O)[C@H]2O[C@H]21 | 18.4 | -21.9 | addition |

* * *

# CP(C)C(O)COP(=O)(O)O

| product | barrier (kcal/mol) | reaction energy (kcal/mol) | kind |
|---|---|---|---|
| CP(C)C1COP(O)(O)(O)O1 | 26.1 | 8.1 |  |
| CP(C)C(O)C[OH+]P(=O)([O-])O | 44.1 | 28.0 | [1,3] hydrogen shift |
| CP(C)C1(O)COP1(O)(O)O | 61.7 | 34.8 |  |
| CP(C)OP(=O)(O)OCCO | 70.4 | -4.6 |  |
| CPC.O=CCOP(=O)(O)O | 82.8 | 20.2 |  |
| COP(=O)(O)O.CP(C)C=O | 97.9 | 20.8 |  |

* * *

# C=C(F)/C(=N\C)C(=O)O

| product | barrier (kcal/mol) | reaction energy (kcal/mol) | kind |
|---|---|---|---|
| C=N/C(C(=O)O)=C(\C)F | 37.0 | -5.8 | [1,5] hydrogen shift |
| CN=C=C(C)F.O=C=O | 52.9 | 2.2 | loss of carbon dioxide |
| CN1CC(F)=C1C(=O)O | 55.4 | 13.8 | ring closure (ring of 4) |
| C=C=C(N=C)C(=O)O.F | 74.9 | 21.2 | loss of hydrogen fluoride |

* * *

# C=C(C)C(F)OCCl

| product | barrier (kcal/mol) | reaction energy (kcal/mol) | kind |
|---|---|---|---|
| CC(C)=CF.O=CCl | 50.9 | 7.3 |  |
| C=C(C)C=O.FCCl | 84.1 | 12.0 |  |